Calculated barriers (gas phase, no zero-point energy; relative to separate molecules; closed-shell steps only)

{
  "reactant": "C[C@@H]1O[C@@H]2CC(=O)CO[C@]12C",
  "reactions_kcal_mol": [
    {
      "product": "C=C[C@@]1(C)OCC(=O)C[C@H]1O",
      "barrier": 63,
      "error": 1
    }
  ]
}
{
  "reactant": "C=C(CC=O)C(C)=N",
  "reactions_kcal_mol": [
    {
      "product": "C=C1CC(O)N=C1C",
      "barrier": 39,
      "error": 1
    },
    {
      "product": "C=C(C)C(C)=N.[C-]#[O+]",
      "barrier": 48,
      "error": 1,
      "type": "loss of carbon monoxide"
    },
    {
      "product": "CC1=C2COC(C2)N1",
      "barrier": 53,
      "error": 1
    },
    {
      "product": "C=C(/C=C/O)C(C)=N",
      "barrier": 66,
      "error": 1,
      "type": "[1,3] hydrogen shift"
    },
    {
      "product": "CC(=N)/C(C)=C/C=O",
      "barrier": 70,
      "error": 1
    },
    {
      "product": "C=CCC=O.CC#N",
      "barrier": 102,
      "error": 1
    },
    {
      "product": "C.C=C(C#N)CC=O",
      "barrier": 103,
      "error": 1,
      "type": "loss of methane"
    }
  ]
}
{
  "reactant": "CCCC(C)BO",
  "reactions_kcal_mol": [
    {
      "product": "BO.C=CCCC",
      "barrier": 48,
      "error": 1
    },
    {
      "product": "CCCB(O)CC",
      "barrier": 67,
      "error": 1
    },
    {
      "product": "C.CC1BOCC1",
      "barrier": 105,
      "error": 1,
      "type": "loss of methane"
    },
    {
      "product": "CCC(C)BOC",
      "barrier": 114,
      "error": 2
    }
  ]
}
{
  "reactant": "CC(CS)/N=C(/N)[SiH3]",
  "reactions_kcal_mol": [
    {
      "product": "CC(CS)NC(=N)[SiH3]",
      "barrier": 44,
      "error": 1,
      "type": "[1,3] hydrogen shift"
    },
    {
      "product": "C/C=N/C(N)[SiH3].C=S",
      "barrier": 54,
      "error": 1
    },
    {
      "product": "CC(CS[SiH3])/N=C/N",
      "barrier": 58,
      "error": 1
    },
    {
      "product": "C/C=N/C(N)=[SiH2].CS",
      "barrier": 77,
      "error": 2,
      "type": "loss of methanethiol"
    },
    {
      "product": "C=C(C)/N=C(/N)[SiH3].S",
      "barrier": 79,
      "error": 1,
      "type": "loss of hydrogen sulfide"
    },
    {
      "product": "C=S.CC/N=C(/N)[SiH3]",
      "barrier": 80,
      "error": 1
    }
  ]
}
{
  "reactant": "C=CSSC=C.CC1N=C1C=S",
  "reactions_kcal_mol": [
    {
      "product": "C=CS/[S+]=C/CN1/C(=C/[S-])C1C",
      "barrier": 23,
      "error": 2,
      "type": "addition"
    },
    {
      "product": "C=CSS/C=C\\S/C=C1/NC1C",
      "barrier": 52,
      "error": 1,
      "type": "addition"
    }
  ]
}
{
  "reactant": "C#C[SiH](C)NCC#N",
  "reactions_kcal_mol": [
    {
      "product": "C#C[Si-](C)[NH+]=C.C#N",
      "barrier": 67,
      "error": 1,
      "type": "loss of hydrogen cyanide"
    },
    {
      "product": "C#C[Si](C)=N.C=C=N",
      "barrier": 82,
      "error": 1
    }
  ]
}
{
  "reactant": "NC1COC(O)=C1F",
  "reactions_kcal_mol": [
    {
      "product": "N[C@@H]1C[C@]1(F)C(=O)O",
      "barrier": 46,
      "error": 2,
      "type": "[1,3] shift of a group"
    },
    {
      "product": "NC(CO)C(F)=C=O",
      "barrier": 53,
      "error": 1
    },
    {
      "product": "N.O=C1OCC=C1F",
      "barrier": 55,
      "error": 1,
      "type": "loss of ammonia"
    }
  ]
}
{
  "reactant": "CN[SiH2]C(=O)F",
  "reactions_kcal_mol": [
    {
      "product": "CN[SiH2]F.[C-]#[O+]",
      "barrier": 13,
      "error": 1,
      "type": "loss of carbon monoxide"
    },
    {
      "product": "CN[SiH]=C=O.F",
      "barrier": 51,
      "error": 1,
      "type": "loss of hydrogen fluoride"
    },
    {
      "product": "C[NH+]=[SiH-].O=CF",
      "barrier": 57,
      "error": 1
    }
  ]
}